Substituent effects on [R]N(CF)C(=O)O (loss of carbon dioxide), computed (electronic energies, gas phase; products apart; lowest routes found; ±0.6 kcal/mol)

R = hydroxy: O=C(O)N(O)CF → O=C=O.ONCF

| R | barrier relative to R = H (kcal/mol) | reaction energy (kcal/mol) |
|---|---|---|
| hydroxy | -6 | -3 |
| chloromethyl | -1 | 0 |
| propynyl | -1 | -2 |
| 2-oxopropyl | 0 | 1 |
| vinyl | 0 | 0 |
| H | 0 | 1 |
(R = H: 49 kcal/mol)